Computed reactions and their energies (gas phase, no zero-point energy; products apart; closed-shell steps only; from a machine-learned potential, ±3 kJ/mol)

From CCC(C)(C)C1NSCCS1
1. CCC(C)(C)/C=N/SCCS; ΔE = 34 kJ/mol
2. CCC(C)(C)C1NSC[CH-][SH+]1; ΔE = 231 kJ/mol
3. C1=NSCCS1.CCC(C)C; ΔE = 52 kJ/mol
From C=C[C@@H]1C[C@@]1(S)C=C(C)C
1. C/C=C\CC(=S)C=C(C)C; ΔE = -52 kJ/mol
2. C/C=C\C=C(/S)C=C(C)C; ΔE = -56 kJ/mol
3. C=CC(C)C(=S)C=C(C)C; ΔE = -49 kJ/mol
From CC[C@@H](C)[C@H](F)[SiH3]
1. CCC(C)C[SiH2]F; ΔE = -236 kJ/mol
2. C/C=C\CC.F[SiH3]; ΔE = -101 kJ/mol
3. CCC(C)C=[SiH2].F; ΔE = 109 kJ/mol
4. C=CC(F)[SiH3].CC; ΔE = 100 kJ/mol
From CC[C@@](N)(CO)S[C@@H](N)[SiH2]S
1. CC[C@]([S-])(CO)[NH2+][C@@H](N)[SiH2]S; ΔE = 64 kJ/mol
2. CC[C@@](N)(CO)S[C@@H]([NH3+])[SiH-]S; ΔE = 133 kJ/mol
3. CC[C@@](N)(CO)[Si@@H](S)[C@H](N)S; ΔE = -23 kJ/mol
4. C=O.CC[C@H](N)S[C@@H](N)[SiH2]S; ΔE = 93 kJ/mol
5. CC.N=C(CO)SC(N)[SiH2]S; ΔE = 63 kJ/mol
From F[C@@H]1CC[C@H]2CCCON21
1. OCCCC1=NC(F)CC1; ΔE = -118 kJ/mol
2. OCCCC1CCC(F)=N1; ΔE = -115 kJ/mol
From CC1CNN=C1Br
1. CC1=C(Br)[N-][NH2+]C1; ΔE = 160 kJ/mol
2. C=[NH+][N-]/C(Br)=C/C; ΔE = 138 kJ/mol
3. CC1CN=[NH+][C-]1Br; ΔE = 106 kJ/mol
4. BrC1=CCN=N1.C; ΔE = 91 kJ/mol
5. C[C@@H]1CN=N[C@@H]1Br; ΔE = 11 kJ/mol